Calculated relative energies of isomers, kcal/mol (gas phase, electronic energies; best shapes found; ±0.6 kcal/mol)

isomer,energy
C=C=C=C(C=O)C(=O)Cl,0.0
C=C=C=C1C(=O)OC1Cl,5.7
O=C1OC=C1C#CCCl,9.8

isomer,energy
Cl[C@@H]1C=C[C@H]2C[C@@H]12,0.0
Cl[C@@H]1[C@H]2C=CC[C@@H]12,2.5
Cl[C@@H]1[C@@H]2C=C[C@H]1C2,17.8

isomer,energy
C/C(N)=N\S,0.0
CC(=N)NS,2.2
C=C(N)NS,12.7
C=C(N)[NH2+][S-],26.1

isomer,energy
C1=NCC2CCOC2=C1,0.0
C=NC1CC=CC(=O)C1,0.6
C=CC1CN=CCC1=O,5.1
C[C@@H]1[C@H]2CN1C=CC2=O,21.9
C=C/C=C/N=C\CC=O,24.9
C=CCC/N=C\C=C=O,25.6

isomer,energy
C=C=C(Cl)NC(=O)S,0.0
C=C=C(Cl)NC(O)=S,1.5
C#CC(N)(Cl)C(O)=S,11.2
C#CC(=N)C(O)(S)Cl,17.1
C#C[C@@]1(Cl)N[C@]1(O)S,37.9

isomer,energy
CNC#CC1O/C1=C/Br,0.0
CN[C]/C=C(/O)C#CBr,3.6
CNC#CC(O)C#CBr,3.7
CNC#C/C(O)=C/[C]Br,7.0
CNC#CC1(O)C=C1Br,8.3